Computed barriers and reaction energies (gas phase, no zero-point energy; products apart)

C=C1[C@H](CCl)[C@:2](C)([NH2:3])[O:1]1 → C=C(C(CCl)[C:2](C)=[NH:3])[OH:1] (rearrangement): broken O1–C2, N3–H4; formed O1–H4; Ea = 28 ± 1 kcal/mol, ΔE = -6 ± 1 kcal/mol

C[C@:3]1([NH2:4])[C@@H](CCl)C(=[CH2:1])[O:2]1 → C[C:3](C(CCl)C([CH3:1])=[O:2])=[NH:4] (rearrangement): broken O2–C3, N4–H5; formed C1–H5; Ea = 29 ± 1 kcal/mol, ΔE = -18 ± 1 kcal/mol

* * *

CS[C:1](C)([Cl:2])[BH:3]O → C/[S+]=[C:1](/C)[BH-:3](O)[Cl:2] ([1,2] shift of a group): broken C1–Cl2; formed Cl2–B3; Ea = 10 ± 1 kcal/mol, ΔE = 9 ± 1 kcal/mol

CS[C:1](BO)([CH3:2])[Cl:3] → CS[C:1](BO)=[CH2:2].[ClH:3] (loss of hydrogen chloride): broken C1–Cl3, C2–H4; formed Cl3–H4; Ea = 31 ± 1 kcal/mol, ΔE = 17 ± 1 kcal/mol

CS[C:1](Cl)([CH3:2])[BH:3]O → CS[C:1](Cl)=[CH2:2].O[BH2:3] (fragmentation): broken C1–B3, C2–H4; formed B3–H4; Ea = 57 ± 1 kcal/mol, ΔE = 38 ± 1 kcal/mol

C[S:1][C:2](Cl)(BO)[CH3:3] → C[SH:1].OB[C:2](Cl)=[CH2:3] (loss of methanethiol): broken S1–C2, C3–H4; formed S1–H4; Ea = 70 ± 2 kcal/mol, ΔE = 22 ± 1 kcal/mol